Isomers, calculated energies in kcal/mol (gas phase, electronic energies; best shapes found; from a machine-learned potential)

C[C@@]1(CN)P[C@@H]1P  0
C[C@@]1(CN)P[C@H]1P  1 ± 1
C=C(CN)C(P)P  6 ± 1
CC1(C(P)P)CN1  14 ± 1

C=C(CC)CCC  0
CC/C=C/CCC  1 ± 1
CCCC1CCC1  6 ± 1

O=[N+]([O-])NCCCF  0
[O-]/[N+](O)=N\CCCF  8 ± 1
N=[N+]([O-])OCCCF  14 ± 1

C=C1CC1(F)OC  0
COC1=C(CF)C1  15 ± 1
C=[O+][C-](F)C(=C)C  19 ± 2
CO[C@]12C[C@@]1(F)C2  21 ± 1
COCC1=C(F)C1  23 ± 1